Lowest calculated barriers found (gas phase, electronic energies; ±2 kJ/mol)

reaction, reaction energy, barrier (kJ/mol)
CC=C=C=NC=C=N -> CC1C#CN=CC1=N | 55 | 205
CC=C=C=NC=C=N -> CC=C=C=NC1C=N1 | 61 | 256